Partners for COCOCc1ccco1: lowest calculated barriers found (gas phase, no zero-point energy; relative to separate molecules; machine-learned potential)

- borane → B[C@H]1C=CO[C@@H]1COCOC (barrier 5 ± 1 kcal/mol, reaction energy -12 ± 1 kcal/mol)
- phosphaethene → COCOC[C@]12C=C[C@H](CP1)O2 (barrier 9 ± 1 kcal/mol, reaction energy -19 ± 1 kcal/mol)
- ozone → COCOC(OOO)c1ccco1 (barrier 16 ± 2 kcal/mol, reaction energy -49 ± 1 kcal/mol)
- hydrogen bromide → COCOCC1(Br)C=CCO1 (barrier 20 ± 1 kcal/mol, reaction energy -2 ± 1 kcal/mol)
- furan → COCOC[C@]12OC=C[C@H]1[C@H]1C=C[C@@H]2O1 (barrier 30 ± 1 kcal/mol, reaction energy 1 ± 1 kcal/mol)
- vinyl alcohol → COCOCC1(CC=O)CC=CO1 (barrier 36 ± 1 kcal/mol, reaction energy -15 ± 1 kcal/mol)